Calculated reactions (gas phase, electronic energies; relative to separate molecules; closed-shell steps only)

# C[C@H]1N[C@@]1(O)CN
→ CC(N)C(=O)CN: barrier 181 ± 2 kJ/mol
→ C[CH-]/[NH+]=C(\O)CN: barrier 248 ± 2 kJ/mol  (ring opening)
→ CC1N=C1CN.O: barrier 278 ± 2 kJ/mol  (loss of water)
→ CC/N=C(\O)CN: barrier 283 ± 2 kJ/mol
→ CC(N)/C(O)=C\N: barrier 300 ± 2 kJ/mol
→ C=C(O)/N=C/C.N: barrier 340 ± 2 kJ/mol  (loss of ammonia)
→ CC1=C(CN)N1.O: barrier 381 ± 2 kJ/mol  (loss of water)


# CC(C)=C(C)OCO
→ C=O.CC(=O)C(C)C: barrier 136 ± 1 kJ/mol  (loss of formaldehyde)
→ C=O.CC(C)=C(C)O: barrier 193 ± 1 kJ/mol  (loss of formaldehyde)
→ CC(=O)C(C)(C)CO: barrier 274 ± 1 kJ/mol  ([1,3] shift of a group)
→ C=C=C(C)C.OCO: barrier 329 ± 1 kJ/mol


# ClOCCC1CC1
→ Cl.O=CCC1CC1: barrier 215 ± 9 kJ/mol  (loss of hydrogen chloride)


# CNC1=NCCCC1F
→ C/N=C1/NCCCC1F: barrier 198 ± 3 kJ/mol  ([1,3] hydrogen shift)
→ CNC1=CCCC=N1.F: barrier 321 ± 3 kJ/mol  (loss of hydrogen fluoride)
→ CNC1=NCCC(F)C1: barrier 351 ± 3 kJ/mol
→ CNC1=C(F)CCCN1: barrier 355 ± 3 kJ/mol  ([1,3] hydrogen shift)
→ CNC1=N[C@H]2CC[C@@H]12.F: barrier 421 ± 3 kJ/mol  (loss of hydrogen fluoride)
→ C=N/C(NC)=C(/F)CC: barrier 461 ± 3 kJ/mol


# CCC1=C=NCCO1
→ C=C.CCC(=O)C#N: barrier 100 ± 2 kJ/mol  (retro-[4+2] cycloaddition)
→ C=NC#CCC.C=O: barrier 164 ± 2 kJ/mol  (retro-[4+2] cycloaddition)


# C=C=C/C=C/O.CC1=C(Cl)C1=S
→ C=C1C=C[C@H](O)[C@@]2(C)C(=S)[C@@]12Cl: barrier 43 ± 4 kJ/mol  ([4+2] cycloaddition)
→ C=C1C=C[C@H](O)[C@@]2(S1)C(C)=C2Cl: barrier 85 ± 4 kJ/mol  ([4+2] cycloaddition)
→ C=C(/C=C\CO)CC1=C(Cl)C1=S: barrier 218 ± 9 kJ/mol  (addition)


# BC(O)C(=O)CCC
→ CCC[C@H]1OB[C@H]1O: barrier 139 ± 2 kJ/mol
→ B/C(O)=C(\O)CCC: barrier 185 ± 2 kJ/mol  ([1,3] hydrogen shift)
→ BC(O)/C(O)=C/CC: barrier 311 ± 2 kJ/mol  ([1,3] hydrogen shift)


# C=CC(F)(BC)C=C
→ C=C[C@]1(F)B(C)[C@H]1C: barrier 98 ± 3 kJ/mol
→ C=C[C@]1(F)B(C)[C@@H]1C: barrier 115 ± 2 kJ/mol
→ BC.C=C=C(F)C=C: barrier 182 ± 2 kJ/mol
→ C#C.CB/C(F)=C\C: barrier 247 ± 2 kJ/mol  (loss of acetylene)
→ C=C=C(BC)C=C.F: barrier 275 ± 2 kJ/mol  (loss of hydrogen fluoride)
→ C#C.CB/C(F)=C/C: barrier 276 ± 2 kJ/mol  (loss of acetylene)


# CN(C)CSC=O
→ C=O.CN(C)C=S: barrier 235 ± 2 kJ/mol  (loss of formaldehyde)
→ CN(C)CS.[C-]#[O+]: barrier 256 ± 2 kJ/mol  (loss of carbon monoxide)
→ CN(CS)CC=O: barrier 350 ± 2 kJ/mol
→ C=NC.COC=S: barrier 365 ± 2 kJ/mol
→ CCN(C)SC=O: barrier 396 ± 2 kJ/mol


# CP(Br)C(C)(NF)C(F)=S
→ CC(=N)C(F)=S.CP(F)Br: barrier 140 ± 3 kJ/mol
→ C/C([N+]#P(C)Br)=C(\F)[S-].F: barrier 147 ± 3 kJ/mol  (loss of hydrogen fluoride)
→ C/C(NF)=C(/F)S.C=PBr: barrier 203 ± 3 kJ/mol
→ CF.CP(Br)C(=N)C(F)=S: barrier 332 ± 3 kJ/mol  (loss of fluoromethane)


# N=C1[BH2-][S+]2CC=NC(S)=C12
→ NC1=C2C(=S)N=CC[S+]2[BH2-]1: barrier 9 ± 3 kJ/mol  ([1,5] hydrogen shift)


# C=CC(C)(C=N)CC
→ C#N.C/C=C(/C)CC: barrier 175 ± 2 kJ/mol  (loss of hydrogen cyanide)
→ C#N.C/C=C(\C)CC: barrier 177 ± 2 kJ/mol  (loss of hydrogen cyanide)
→ C/C=C(/C)CC.[C-]#[NH+]: barrier 273 ± 2 kJ/mol
→ C#C.CC/C(C)=C\N: barrier 305 ± 2 kJ/mol  (loss of acetylene)
→ CC[C@]1(C)[C@H]2CN[C@H]21: barrier 314 ± 9 kJ/mol
→ CCC1(C)C=NCC1: barrier 362 ± 2 kJ/mol
→ CC[C@]1(C)C=N[C@H]1C: barrier 364 ± 2 kJ/mol
→ C#N.C=CC(C)CC: barrier 400 ± 3 kJ/mol  (loss of hydrogen cyanide)